Calculated reactions (gas phase, no zero-point energy; reactants and products apart; closed-shell steps only)

C=C=N[C:1]1(F)[CH-][N+]#C[CH2:2]1>>C=C=N/[C:1](F)=C\N=C=[CH2:2]
broken C1–C2
barrier 0.75 ± 0.09 eV, energy change -1.71 ± 0.09 eV

C[BH-:1]1OC(=[NH2+])[C:2]1(C)[SiH3]>>C[BH:1]O/C(N)=[C:2](/C)[SiH3]
broken B1–C2
barrier 0.38 ± 0.02 eV, energy change -0.23 ± 0.02 eV

C[BH-:1]1[C:2](C)([SiH3:3])[C:4](=[NH2+:5])[O:6]1>>C[BH:1][C:2](C)=[C:4]=[O:6].[SiH3:3][NH2:5]
broken B1–O6, C2–Si3, C4–N5; formed Si3–N5
barrier 1.86 ± 0.02 eV, energy change +0.65 ± 0.02 eV

CC1([SiH3])[BH-:1](C)O[C:2]1=[NH2+]>>C[C@@]1([SiH3])[B:1](C)O[C@H:2]1N
broken B1–H3; formed C2–H3
barrier 2.08 ± 0.02 eV, energy change -0.49 ± 0.02 eV

C[C:3]1([SiH3])[BH-:2]([CH3:1])O[C:4]1=[NH2+]>>C[C:3]([SiH3])([CH3:1])[BH:2]O[C:4]N
broken C1–B2, C3–C4; formed C1–C3
barrier 3.37 ± 0.02 eV, energy change +1.00 ± 0.02 eV

C[BH-:1]1[C:2](C)([SiH3])[C:3](=[NH2+:4])[O:5]1>>C[BH:1][CH:2](C)[SiH3].[C:3](=[NH:4])=[O:5]
broken B1–O5, C2–C3, N4–H6; formed C2–H6
barrier 3.38 ± 0.02 eV, energy change +0.86 ± 0.02 eV

CC(CS)COC[CH:1]([OH:2])[OH:3]>>CC(CS)COC[CH:1]=[O:3].[OH2:2]
broken C1–O2, O3–H4; formed O2–H4
barrier 2.10 ± 0.03 eV, energy change +0.62 ± 0.03 eV

CC(CS)CO[CH2:1][CH:2](O)[OH:3]>>CC(CS)CO[CH3:1].O[CH:2]=[O:3]
broken C1–C2, O3–H4; formed C1–H4
barrier 3.76 ± 0.03 eV, energy change +0.12 ± 0.03 eV

CC(CS)[CH2:1][O:2]CC(O)[OH:3]>>C[C@@H](CS)[CH2:1][O:3][C@H](O)C[OH:2]
broken C1–O2, O3–H4; formed C1–O3, O2–H4
barrier 3.81 ± 0.03 eV, energy change +0.01 ± 0.03 eV

C[CH:1]([CH2:2]S)[CH2:3]OCC(O)O>>C/[CH:1]=[CH:2]/S.OC(O)CO[CH3:3]
broken C1–C3, C2–H4; formed C3–H4
barrier 3.98 ± 0.09 eV, energy change +1.10 ± 0.03 eV

OC(O)CO[CH2:3][CH:2](CS)[CH3:1]>>OC(O)CO[CH3:3].SC[CH:2]=[CH2:1]
broken C1–H4, C2–C3; formed C3–H4
barrier 4.02 ± 0.03 eV, energy change +1.19 ± 0.03 eV

CP[CH2:1][CH2:2]/C(=N\[OH:3])OP>>CP[CH3:1].POC(N=[O:3])=[CH2:2]
broken C1–C2, O3–H4; formed C1–H4
barrier 3.52 ± 0.03 eV, energy change +1.79 ± 0.09 eV

CPCC/[C:1](=N\[OH:2])OP>>CPCC[CH:1](N=[O:2])OP
broken O2–H3; formed C1–H3
barrier 3.62 ± 0.03 eV, energy change +0.89 ± 0.03 eV

CN(C#N)[NH2:3].C[C:1](C1NS1)=[S:2]>>CN(C#N)[NH:3][S:2][C@H:1](C)[C@@H]1NS1
broken N3–H4; formed C1–H4, S2–N3
barrier 2.12 ± 0.03 eV, energy change -0.38 ± 0.03 eV

CC(N)/[N:3]=C/[BH2-][NH+:1]1C(C)(CS)[NH:2]1>>C[C@@H](N)[N+:3]1=C[BH2-][NH:1][C@](C)(CS)[NH:2]1
broken N1–N2; formed N2–N3
barrier 1.61 ± 0.04 eV, energy change -0.65 ± 0.04 eV

C(=[S:1])[CH:2]1CC1.O=C1C2N1[C:3]2=[O:4]>>O=C1[C@H]2N1[C@@:3]2([S:1]C=[C:2]1CC1)[OH:4]
broken C2–H5; formed S1–C3, H5–O4
barrier 1.47 ± 0.03 eV, energy change +0.04 ± 0.03 eV

C[C:1]1(Cl)N=C(Cl)[O:2][CH2:3][O:4]1>>C/[C:1](Cl)=N/C(Cl)=[O:2].[CH2:3]=[O:4]
broken C1–O4, O2–C3
barrier 1.34 ± 0.03 eV, energy change +0.66 ± 0.03 eV

ClC1=N[C:2]([CH3:1])([Cl:3])OCO1>>ClC1=N[C:2](=[CH2:1])OCO1.[ClH:3]
broken C1–H4, C2–Cl3; formed Cl3–H4
barrier 1.65 ± 0.03 eV, energy change +0.88 ± 0.03 eV

C[C:1]1([Cl:2])N=C(Cl)[O:3][CH2:4]O1>>C/[C:1](=N/C(Cl)=[O:3])O[CH2:4][Cl:2]
broken C1–Cl2, O3–C4; formed Cl2–C4
barrier 2.11 ± 0.03 eV, energy change -0.10 ± 0.03 eV

C[C:1]1([Cl:2])N=C(Cl)O[CH2:3][O:4]1>>C[C:1](/N=C(/Cl)O[CH2:3][Cl:2])=[O:4]
broken C1–Cl2, C3–O4; formed Cl2–C3
barrier 3.08 ± 0.03 eV, energy change +0.19 ± 0.03 eV

ClC1=N[C:2]([CH3:1])([Cl:3])OCO1>>ClC1=N[CH:2]([CH2:1][Cl:3])OCO1
broken C1–H4, C2–Cl3; formed C1–Cl3, C2–H4
barrier 3.13 ± 0.03 eV, energy change +0.28 ± 0.03 eV